Isomers, calculated energies in eV (gas phase, no zero-point energy; best shapes found; from a machine-learned potential, ±0.02 eV)

C=C=N/C(C)=N/C < C=NC1(C)N=C1C < C=C1C(C)=NN1C < C=C1N2N(C)C12C
0.00, 0.30, 0.74, 2.31

CNC1=CC(C)SCC1 < C=C/C(=C\C(C)S)NC < C/C=C/C(CC=S)NC
0.00, 0.79, 1.08